Easiest reactions found, calculated (gas phase, electronic energies; products apart; from a machine-learned potential)

{"reactant": "C/C(S)=C(\\C)C(=S)C(=O)Cl", "reactions_kcal_mol": [{"product": "CC1=C(C)C(=S)C(=O)S1.Cl", "barrier": 22.8, "reaction_energy": -9.7, "error": 0.7, "type": "loss of hydrogen chloride"}, {"product": "CC(=S)/C(C)=C1/SC1(O)Cl", "barrier": 27.4, "reaction_energy": 17.0, "error": 0.7}, {"product": "CC(=S)/C(C)=C(/S)C(=O)Cl", "barrier": 40.2, "reaction_energy": 0.8, "error": 0.7, "type": "[1,5] hydrogen shift"}, {"product": "CC(=S)[C@]1(C)C(=S)[C@@]1(O)Cl", "barrier": 41.5, "reaction_energy": 35.0, "error": 0.7}, {"product": "CC1=C(C)/C(=C(/O)Cl)SS1", "barrier": 44.4, "reaction_energy": -4.7, "error": 0.7}, {"product": "CC1=C(C(=O)Cl)SSC1C", "barrier": 51.2, "reaction_energy": -19.2, "error": 2.1}]}